Computed reactions, easiest found (electronic energies, gas phase; relative to separate molecules; machine-learned potential, ±0.8 kcal/mol)

reaction, barrier, reaction energy (kcal/mol)
CC1(NO)[BH2-][NH2+]1.CC=C=C(N)S >> C/C=C(/[C-](N)S)[NH+](O)C1(C)[BH2-][NH2+]1  30.2  +21.7